Computed reactions and barriers (electronic energies, gas phase; relative to separate molecules; products apart, ions in contact; closed-shell steps only; from a machine-learned potential)

reactant: COC(/C=[CH:1]/N(C)C)=[O:2].[SiH4:3]
product: CO/C(=C/[CH2:1]N(C)C)[O:2][SiH3:3]
bonds: broken Si3-H4; formed C1-H4, O2-Si3
barrier: 138 ± 3 kJ/mol
reaction energy: -64 ± 3 kJ/mol

reactant: COC(=O)/[CH:1]=C/N(C)C.[SiH4:2]
product: COC(=O)/[C:1](=C/N(C)C)[SiH3:2].[H:3][H:4]
bonds: broken C1-H3, Si2-H4; formed C1-Si2, H3-H4
barrier: 283 ± 3 kJ/mol
reaction energy: 29 ± 3 kJ/mol

reactant: COC(/C=[CH:1]/N(C)C)=[O:2].[SiH4:3]
product: CO/C(=C\[CH:1](N(C)C)[SiH3:3])[OH:2]
bonds: broken Si3-H4; formed C1-Si3, O2-H4
barrier: 283 ± 3 kJ/mol
reaction energy: 51 ± 3 kJ/mol

reactant: CN(C)/C=C/[C:1](=O)[O:2]C.[SiH4:3]
product: CN(C)/C=C/[C:1](=O)[SiH3:3].C[OH:2]
bonds: broken C1-O2, Si3-H4; formed C1-Si3, O2-H4
barrier: 294 ± 3 kJ/mol
reaction energy: 60 ± 3 kJ/mol

reactant: COC(=O)/C=C/N(C)[CH3:1].[SiH4:2]
product: COC(=O)/C=C/N(C)[CH2:1][SiH3:2].[H:3][H:4]
bonds: broken C1-H3, Si2-H4; formed C1-Si2, H3-H4
barrier: 342 ± 3 kJ/mol
reaction energy: 40 ± 3 kJ/mol

reactant: CN(C)[CH3:3].COC(/C=[CH:1]\Cl)=[O:2]
product: CO/C(=C/[CH2:1]Cl)[O:2][CH2:3]N(C)C
bonds: broken C3-H4; formed C1-H4, O2-C3
barrier: 152 ± 3 kJ/mol
reaction energy: 21 ± 3 kJ/mol

reactant: CN(C)[CH3:3].COC(/C=[CH:1]\Cl)=[O:2]
product: CO/C(=C/[CH:1](Cl)[CH2:3]N(C)C)[OH:2]
bonds: broken C3-H4; formed C1-C3, O2-H4
barrier: 261 ± 3 kJ/mol
reaction energy: -3 ± 3 kJ/mol

reactant: COC(=O)/[CH:2]=[CH:1]/C(F)F.C[N:4](C)[CH3:3]
product: COC(=O)[C@@H:2]([C@H:1](C(F)F)[N:4](C)C)[CH3:3]
bonds: broken C3-N4; formed C1-N4, C2-C3
barrier: 257 ± 4 kJ/mol
reaction energy: -101 ± 4 kJ/mol

reactant: C#C/[CH:1]=[CH:2]/C(=O)OC.C[N:3](C)[CH3:4]
product: C#C[C@H:1]([C@@H:2](C(=O)OC)[CH3:4])[N:3](C)C
bonds: broken N3-C4; formed C1-N3, C2-C4
barrier: 283 ± 4 kJ/mol
reaction energy: -90 ± 4 kJ/mol

reactant: C[N:5](C)C.OC/C=C/[C:1](=[O:2])[O:3][CH3:4]
product: C[N+:5](C)(C)[C:1](/C=C/CO)([OH:2])[CH2:4][O-:3]
bonds: broken C1-O3, C4-H6; formed C1-C4, C1-N5, O2-H6
barrier: 324 ± 4 kJ/mol
reaction energy: 171 ± 4 kJ/mol

reactant: COC(=O)/C=[CH:1]/[N+](=O)[O-].C[N:2](C)C
product: COC(=O)C=[C:1]=[N+]([O-])[O-].C[NH+:2](C)C
bonds: broken C1-H3; formed H3-N2
barrier: 95 ± 4 kJ/mol
reaction energy: 93 ± 4 kJ/mol

reactant: C[N:5](C)C.O=[N+]([O-])/C=C/[C:1](=[O:2])[O:3][CH3:4]
product: C[N+:5](C)(C)/[C:1](=C/C=[N+]([O-])[O-])[OH:2].[O:3]=[CH2:4]
bonds: broken C1-O3, C4-H6; formed C1-N5, O2-H6
barrier: 272 ± 4 kJ/mol
reaction energy: 254 ± 4 kJ/mol

reactant: COC(=O)/C=C/C[CH:1]=[CH2:2].CP(C)[CH3:3]
product: COC(=O)/C=C/C[CH2:1][CH2:2][CH2:3]P(C)C
bonds: broken C3-H4; formed C1-H4, C2-C3
barrier: 375 ± 4 kJ/mol
reaction energy: -95 ± 4 kJ/mol

reactant: COC(/C=[CH:1]\Br)=[O:2].CP(C)[CH3:3]
product: CO/C(=C/[CH:1](Br)[CH2:3]P(C)C)[OH:2]
bonds: broken C3-H4; formed C1-C3, O2-H4
barrier: 265 ± 3 kJ/mol
reaction energy: -12 ± 3 kJ/mol

reactant: CO[C:1](/C=C\Br)=[O:2].CP(C)[CH3:3]
product: CO[C:1](/C=C\Br)([OH:2])[CH2:3]P(C)C
bonds: broken C3-H4; formed C1-C3, O2-H4
barrier: 329 ± 9 kJ/mol
reaction energy: 3 ± 3 kJ/mol

reactant: CO[C:2](=O)/[CH:1]=C\Br.CP(C)[CH3:3]
product: BrC=[CH2:1].CO[C:2](=O)[CH2:3]P(C)C
bonds: broken C1-C2, C3-H4; formed C1-H4, C2-C3
barrier: 435 ± 3 kJ/mol
reaction energy: -4 ± 3 kJ/mol